Calculated reactions, lowest barriers found (gas phase, electronic energies; reactants and products apart)

product, barrier, reaction energy (kcal/mol)

C/N=N/C(=N)O.C=C=CC(C)S
C=C1NC(O)=NN(C)[C@H]1[C@H](C)S	33.0 ± 0.9	-48.4 ± 0.8  ([4+2] cycloaddition)


C[C@H](N)[C@H](C(=O)O)[C@H](C)O
CC(N)C=C(O)O.CC=O	45.8 ± 0.7	33.1 ± 0.7  (loss of acetaldehyde)
C[C@H](N)[C@H]1[C@H](C)OC1(O)O	53.4 ± 0.7	16.8 ± 0.7
C[C@H](N)[C@@H]1C(=O)O[C@H]1C.O	57.2 ± 0.7	17.6 ± 0.7  (loss of water)
C=CO.CC(N)C=C(O)O	71.8 ± 0.7	42.3 ± 0.7
C=C[C@@H](C(=O)O)[C@H](C)N.O	73.1 ± 0.7	16.5 ± 0.7  (loss of water)
C=C[C@H](C(=O)O)[C@H](C)O.N	73.4 ± 0.7	16.1 ± 0.7  (loss of ammonia)
C[C@H](N)C(=C(O)O)[C@H](C)O	77.6 ± 0.7	19.0 ± 0.7  ([1,3] hydrogen shift)


N#CN1CC1Cl.[SiH3]/C=C/CS
N=C([C@H]([SiH3])/C=C/S)N1C[C@@H]1Cl	35.9 ± 0.8	-18.6 ± 0.8  (addition)
[SiH3][C@H]1C[C@H](Cl)N=C=N[C@@H]1CS	40.4 ± 0.8	-30.9 ± 0.8
[SiH2]=C[C@H](CS)/N=C/N1C[C@H]1Cl	41.9 ± 0.8	5.6 ± 0.8  (addition)
[SiH3][C@H](/C=C/S)/N=C/N1C[C@H]1Cl	44.2 ± 0.8	-10.5 ± 0.8  (addition)
CC(Cl)N(C#N)[SiH2]/C=C/CS	46.6 ± 2.1	-66.8 ± 0.8
SC[C@H]1C[SiH2]C(N2C[C@H]2Cl)=N1	71.8 ± 0.8	-38.2 ± 0.8